Computed reactions, easiest found (gas phase, electronic energies; relative to separate molecules; products apart, ions in contact; closed-shell steps only; from a machine-learned potential)

reaction, barrier, reaction energy (kJ/mol)
O=C=NCBr.Oc1ccccc1>>O=C1C=CC=CC1C(=O)NCBr  105 ± 4  -18 ± 4
O=C=NCBr.Oc1ccccc1>>O[C@@]12C=C[C@@H](C=C1)/C(=N/CBr)O2  167 ± 4  +113 ± 4
O=C=NCBr.Oc1ccccc1>>O=C(/N=C\Br)C1C=CC(O)=CC1  208 ± 4  +81 ± 4
O=C=NCBr.Oc1ccccc1>>O=C1[C@H]2C=C[C@H](C(O)=C2)N1CBr  217 ± 4  +51 ± 4
O=C=NCBr.Oc1ccccc1>>OC1=C[C@H]2C=C[C@@H]1O/C2=N/CBr  226 ± 4  +141 ± 4
O=C=NCBr.Oc1ccccc1>>O[C@@]12C=C[C@@H](C=C1)O/C2=N/CBr  265 ± 4  +157 ± 4
O=C=NCBr.Oc1ccccc1>>O=C=NC(Br)C1(O)C=CCC=C1  272 ± 4  +44 ± 4
NO.O=C=NCCF>>NOC(=O)NCCF  135 ± 2  -101 ± 2
NO.O=C=NCCF>>NO/C(O)=N\CCF  187 ± 2  +6 ± 2
NO.O=C=NCCF>>NC(=O)N(O)CCF  319 ± 9  -111 ± 2
C=CC1=C(C(=C)F)C1>>FC1=C2CC2=CCC1  148 ± 3  -1 ± 3
C=CC1=C(C(=C)F)C1>>C=C(F)C1=CC/1=C\C  281 ± 3  +36 ± 3
C=CC1=C(C(=C)F)C1>>C=CC1=CC/1=C(\C)F  282 ± 3  +35 ± 3
C=CN(C)C.N#CCN=C=O>>CN(C)CCC(=O)/N=C\C#N  128 ± 3  -27 ± 3
C=CN(C)C.N#CCN=C=O>>CC(C(=O)/N=C\C#N)N(C)C  134 ± 3  -34 ± 3
C=CON/C=C/Cl>>N=CC(Cl)CC=O  78 ± 2  -230 ± 2
CSC1=[NH+]C(C(C)(C)C)C=C1>>C.CSC1=[NH+]C(=C(C)C)C=C1  306 ± 3  +32 ± 3
CSC1=[NH+]C(C(C)(C)C)C=C1>>CSC1(C(C)(C)C)C=CC=[NH+]1  539 ± 9  +63 ± 3
CC(=O)NCN=C=O.[SiH4]>>CC(=O)NCN([SiH3])C=O  137 ± 3  -152 ± 3
CC(=O)NCN=C=O.[SiH4]>>CC(NCN=C=O)O[SiH3]  158 ± 3  -85 ± 3
CC(=O)NCN=C=O.[SiH4]>>CC(=O)NC/N=C/O[SiH3]  165 ± 3  -131 ± 3
CC(=O)NCN=C=O.[SiH4]>>CC(=O)N([SiH3])CN=C=O.[H][H]  232 ± 3  -21 ± 3
CC(=O)NCN=C=O.[SiH4]>>CC(=O)NC/N=C(/O)[SiH3]  301 ± 3  -26 ± 3
CN(C)CN=C=O.NO>>CN(C)CNC(=O)ON  138 ± 3  -98 ± 3